Computed reactions and their energies (electronic energies, gas phase; closed-shell steps only; ±0.6 kcal/mol)

Start: B1CC=CC1

| product | reaction energy (kcal/mol) | kind |
|---|---|---|
| B/C=C\C=C | 20 |  |

Start: C=C1CC=C(Cl)CN1

| product | reaction energy (kcal/mol) | kind |
|---|---|---|
| CC1=NCC(Cl)=CC1 | -9 | [1,3] hydrogen shift |
| C=C1CC=CC(Cl)N1 | -4 |  |
| C=C1[CH-]C=C(Cl)C[NH2+]1 | 44 | hydrogen shift |
| CC1=[NH+][CH-]C(Cl)=CC1 | 18 | [1,4] hydrogen shift |